Loss of carbon dioxide: 6 computed examples (gas phase, electronic energies; products apart; closed-shell steps only; machine-learned potential, ±0.6 kcal/mol)

(barrier, reaction energy; kcal/mol)
C=C(CC(=O)O)ON>>C=C(C)ON.O=C=O  33  -7
O=C(O)Cc1ccon1>>C=C1C=CON1.O=C=O  36  24
CNC(C#N)(SC)C(=O)O>>CNC(C#N)SC.O=C=O  78  -10
O=C(O)c1ccon1>>N#CCC=O.O=C=O  71  -26
CC1=CCP(C(=O)O)C1N>>C[C@@]12CCP1[C@H]2N.O=C=O  46  9
CP1CC1C(=O)O>>CP1CC1.O=C=O  61  -1